Calculated reactions, lowest barriers found (electronic energies, gas phase; closed-shell steps only; machine-learned potential, ±0.04 eV)

Reactions of O=C(Cc1ccc([N+](=O)[O-])cc1)O[O-]

| product | reaction energy (eV) | barrier (eV) |
|---|---|---|
| O=NOc1ccc(CC(=O)O[O-])cc1 | 0.25 | 2.88 |